Loss of ketene: 20 computed examples (gas phase, no zero-point energy; products apart; closed-shell steps only)

(reaction energy, barrier; kJ/mol)
CC(=O)c1cccs1 | C=C=O.c1ccsc1 | +135 ± 2 | 351 ± 2
CN(C)C(=O)C[N+](=O)[O-] | C=C=O.CN(C)[N+](=O)[O-] | +185 ± 3 | 324 ± 3
CC(=O)CC(=O)P(C)C | C=C(O)P(C)C.C=C=O | +160 ± 3 | 234 ± 3
CC(=O)CC(=O)CP(C)C | C=C(O)CP(C)C.C=C=O | +162 ± 3 | 231 ± 3
CC(=O)C(=O)COC(F)(F)F | C=C=O.O=CCOC(F)(F)F | +122 ± 3 | 359 ± 3
O=C(CC1CO1)[N+](=O)[O-] | C=C=O.O=CCON=O | +22 ± 3 | 209 ± 3
CC(=O)Oc1ccccc1 | C=C=O.Oc1ccccc1 | +143 ± 2 | 293 ± 2
CC(=O)OC(=O)CC(C)C | C=C=O.CC(C)CC(=O)O | +107 ± 2 | 162 ± 2
O=C(CB(O)O)Oc1ccccc1 | C=C=O.OB(O)Oc1ccccc1 | +44 ± 4 | 152 ± 4
CC(=O)CC(=O)[Si](C)(C)C | C=C(O)[Si](C)(C)C.C=C=O | +142 ± 3 | 223 ± 3
CC(=O)CC#N | C=C=O.CC#N | +100 ± 2 | 372 ± 2
CC(=O)CC(=O)C#N | C=C(O)C#N.C=C=O | +135 ± 2 | 229 ± 2
CC(C)CC=O | C=C=O.CCC | +93 ± 1 | 344 ± 1
CC(=O)S(C)=O | C=C=O.CSO | +87 ± 2 | 137 ± 2
O=CCOC(F)(F)F | C=C=O.OC(F)(F)F | +34 ± 2 | 353 ± 3
CC(=O)CC(N)=O | C=C(N)O.C=C=O | +219 ± 2 | 244 ± 2
O=CCC(=O)F | C=C=O.O=CF | +103 ± 2 | 229 ± 2
N#CC(=O)CB(O)O | C=C=O.N#CB(O)O | +64 ± 2 | 219 ± 2
O=CCC(=O)CF | C=C=O.O=CCF | +108 ± 2 | 290 ± 2
CP(C)CC=O | C=C=O.CPC | +114 ± 2 | 256 ± 2